Lowest calculated barriers found (electronic energies, gas phase; reactants and products apart; closed-shell steps only; machine-learned potential)

**C=C1CB(S)CN1C**

| product | barrier (kcal/mol) | reaction energy (kcal/mol) |
|---|---|---|
| C=C(C)N(C)CB=S | 51.6 ± 0.6 | 11.0 ± 0.6 |
| C=C(/C=[BH-]/S)[N+](=C)C | 62.6 ± 2.1 | 54.2 ± 0.6 |


**C[C@@H](CCO)/C(O)=N/[C@H](O)F**

| product | barrier (kcal/mol) | reaction energy (kcal/mol) |
|---|---|---|
| CC(CCO)C(=O)/N=C/O.F | 14.2 ± 0.8 | 3.5 ± 0.8 |
| CC(CCO)C(=O)/N=C/F.O | 26.4 ± 0.8 | 11.9 ± 0.8 |


**C=NC=C=NS.NN1NC1=C=O**

| product | barrier (kcal/mol) | reaction energy (kcal/mol) |
|---|---|---|
| C=NC=C=[N+]([S-])C(=O)C1NN1N | 11.6 ± 0.9 | -29.7 ± 0.9 |


**C=C(C)C1=C([C]N)C1**

| product | barrier (kcal/mol) | reaction energy (kcal/mol) |
|---|---|---|
| CC1=C2CC2=C(N)C1 | 28.4 ± 0.6 | -12.8 ± 0.6 |
| C=C(C)C(C)=C=C=N | 39.5 ± 0.6 | -42.8 ± 0.6 |
| CC1=C2CC2=[C-][NH2+]C1 | 42.7 ± 0.6 | 29.8 ± 0.6 |
| C=C(C)C1CC1=C=N | 46.6 ± 0.6 | -32.7 ± 0.6 |


**COC(C)(OC(C)=O)SC**

| product | barrier (kcal/mol) | reaction energy (kcal/mol) |
|---|---|---|
| C=C(OC)SC.CC(=O)O | 29.2 ± 0.7 | 13.7 ± 0.7 |
| C=C(OC(C)=O)SC.CO | 71.6 ± 0.7 | 22.3 ± 0.7 |
| C=C(O)OC(C)(OC)SC | 74.2 ± 0.7 | 24.0 ± 0.7 |
| COC(C)=O.COC(C)=S | 79.4 ± 0.7 | 6.3 ± 0.7 |


**C/C=C(\O)CF.CC1(Br)N=C1N**

| product | barrier (kcal/mol) | reaction energy (kcal/mol) |
|---|---|---|
| CC[C@@](O)(CF)N1C(=N)[C@]1(C)Br | 29.4 ± 0.9 | -12.4 ± 0.8 |
| C/C=C(/CF)O[C@@]1(N)N[C@@]1(C)Br | 30.1 ± 0.8 | -10.7 ± 0.8 |


**C/N=N/C(=O)Cl.C=NC(=O)O**

| product | barrier (kcal/mol) | reaction energy (kcal/mol) |
|---|---|---|
| C=NC(=O)OC(O)(Cl)/N=N/C | 13.0 ± 0.8 | -3.7 ± 0.8 |
| C/N=[N+](\C/N=C(\[O-])O)C(=O)Cl | 14.3 ± 0.8 | 13.7 ± 0.8 |
| C=N/N=C(\O)Cl.C=NC(=O)O | 32.6 ± 0.8 | -2.2 ± 0.8 |
| O=C(Cl)/N=N/CCN=C(O)O | 44.0 ± 0.8 | -11.7 ± 0.8 |


**CS/C(C)=C\F.FC(F)=CCl**

| product | barrier (kcal/mol) | reaction energy (kcal/mol) |
|---|---|---|
| C=C(SC)[C@@H](F)[C@@H](Cl)C(F)F | 39.0 ± 0.8 | -31.4 ± 0.8 |


**C=C(CSC)CN1OC1C**

| product | barrier (kcal/mol) | reaction energy (kcal/mol) |
|---|---|---|
| C=C(/C=N/C(C)O)CSC | 45.8 ± 0.7 | -45.4 ± 0.7 |
| C=C(C=N)CSC.CC=O | 54.0 ± 0.7 | -29.8 ± 0.7 |
| C=CN(O)CC(=C)CSC | 70.5 ± 0.7 | -4.0 ± 0.7 |


**C=CC/C(N)=C/C(=O)Cl**

| product | barrier (kcal/mol) | reaction energy (kcal/mol) |
|---|---|---|
| C=CCC(=N)/C=C(\O)Cl | 16.9 ± 0.7 | 15.1 ± 0.7 |
| C=CCC(=N)CC(=O)Cl | 63.7 ± 0.7 | 11.2 ± 0.6 |
| N/C(=C\C(=O)Cl)C1CC1 | 70.2 ± 0.6 | 5.7 ± 0.6 |
| N=C1CCCC1C(=O)Cl | 76.8 ± 2.1 | -5.8 ± 0.6 |


**NC1=C=C([SiH3])NCC1**

| product | barrier (kcal/mol) | reaction energy (kcal/mol) |
|---|---|---|
| N=C1C=C([SiH3])NCC1 | 27.8 ± 0.6 | -42.5 ± 0.6 |
| C=C(N)C#C[SiH3].C=N | 39.9 ± 0.6 | 11.0 ± 0.6 |
| NC1=CC[NH2+]C([SiH3])=[C-]1 | 52.1 ± 0.6 | 24.9 ± 0.6 |


**CCCC(=O)SC.[CH2-][S+](C)C**

| product | barrier (kcal/mol) | reaction energy (kcal/mol) |
|---|---|---|
| [CH2-][S+](C)COC(CCC)SC | 72.0 ± 0.8 | 12.0 ± 0.8 |